Easiest reactions found, calculated (gas phase, electronic energies; reactants and products apart; closed-shell steps only; machine-learned potential)

From CNCCC(=O)C1CC1

| product | barrier (eV) | reaction energy (eV) | kind |
|---|---|---|---|
| C=C(O)C1CC1.C=NC | 1.91 ± 0.03 | 1.44 ± 0.03 |  |
| C/C=C/C(=O)CCNC | 2.80 ± 0.09 | -0.27 ± 0.03 |  |
| C=CCC(=O)CCNC | 2.83 ± 0.09 | -0.01 ± 0.03 |  |
| C=C/C=C(\O)CCNC | 2.86 ± 0.09 | 0.19 ± 0.03 |  |
| CNC/C=C(\O)C1CC1 | 3.11 ± 0.03 | 0.36 ± 0.03 | [1,3] hydrogen shift |
| CNCCC(O)=C1CC1 | 3.26 ± 0.03 | 1.07 ± 0.03 | [1,3] hydrogen shift |
| CC[C@H]1C(=O)[C@@H]1CNC | 3.42 ± 0.09 | 0.93 ± 0.03 |  |
| CCNC.O=C=C1CC1 | 4.47 ± 0.03 | 1.87 ± 0.03 |  |

From C=C(C(=C)[C@H](C)Cl)[C@H](C)N

| product | barrier (eV) | reaction energy (eV) | kind |
|---|---|---|---|
| C[C@H](N)C1=C([C@H](C)Cl)CC1 | 1.76 ± 0.03 | 0.16 ± 0.03 | ring closure (ring of 4) |
| C=C=C(C)C(C)Cl.CC=N | 2.67 ± 0.03 | 1.25 ± 0.03 |  |
| C/C(=C1/C[C@]1(C)N)[C@H](C)Cl | 2.72 ± 0.09 | 0.56 ± 0.03 |  |
| C=C=C(C)C(C)Cl.C=CN | 3.00 ± 0.03 | 1.38 ± 0.03 |  |
| C=C([C@H](C)Cl)[C@]1(C)C[C@@H]1N | 3.48 ± 0.09 | 0.34 ± 0.03 |  |

From CBC(=O)O

| product | barrier (eV) | reaction energy (eV) | kind |
|---|---|---|---|
| CBO.[C-]#[O+] | 0.53 ± 0.02 | -1.03 ± 0.02 | loss of carbon monoxide |
| C=[BH-]C(O)=[OH+] | 1.91 ± 0.02 | 1.36 ± 0.02 | [1,4] hydrogen shift |
| C=[BH-]C#[O+].O | 2.32 ± 0.02 | 1.24 ± 0.02 | loss of water |
| C=[BH-]OC=[OH+] | 2.61 ± 0.02 | 1.27 ± 0.02 |  |
| CC1(O)BO1 | 2.93 ± 0.02 | 0.34 ± 0.02 |  |

From CC(=O)N1SS1.F/C=C1/OC1Br

| product | barrier (eV) | reaction energy (eV) | kind |
|---|---|---|---|
| CC(=O)[C@H](F)[C@]1(N2SS2)O[C@@H]1Br | 1.72 ± 0.04 | -1.46 ± 0.04 |  |

From CCP(N)C#CC(C)[SiH3]

| product | barrier (eV) | reaction energy (eV) | kind |
|---|---|---|---|
| C=C.CC([SiH3])C=C=PN | 2.19 ± 0.03 | 1.35 ± 0.03 | loss of ethylene |
| CCC(=C=PN)C(C)[SiH3] | 3.01 ± 0.09 | 0.03 ± 0.03 | [1,3] shift of a group |
| CC=P(N)=C=CC(C)[SiH3] | 3.44 ± 0.09 | 1.82 ± 0.03 | [1,4] hydrogen shift |
| C#CC(C)[SiH3].CCP=N | 3.45 ± 0.03 | 1.55 ± 0.03 |  |
| CCP(=N)=C=CC(C)[SiH3] | 3.47 ± 0.09 | 1.15 ± 0.03 | [1,4] hydrogen shift |
| CC.CC([SiH3])=C=C=PN | 3.48 ± 0.03 | 1.04 ± 0.03 | loss of ethane |

From C#CC1(Cl)CCO1

| product | barrier (eV) | reaction energy (eV) | kind |
|---|---|---|---|
| C#CC1=CCO1.Cl | 1.77 ± 0.02 | 0.88 ± 0.02 | loss of hydrogen chloride |
| ClC1=CC12CCO2 | 2.14 ± 0.02 | 0.59 ± 0.02 |  |
| C#CC(=C)Cl.C=O | 2.41 ± 0.09 | 0.48 ± 0.02 | retro-[2+2] cycloaddition |
| C#CC(=O)CCCl | 2.67 ± 0.02 | -0.97 ± 0.02 |  |
| C#CC(=O)Cl.C=C | 2.71 ± 0.02 | 0.11 ± 0.02 | retro-[2+2] cycloaddition |
| ClC1=C=COCC1 | 2.72 ± 0.02 | 0.05 ± 0.02 | [1,3] shift of a group |

From C[C@]12NSC[C@H]1[C@@H](S)O2

| product | barrier (eV) | reaction energy (eV) | kind |
|---|---|---|---|
| C[C@]1(O)NSC[C@H]1C=S | 1.69 ± 0.03 | -0.30 ± 0.03 |  |
| CC1(OC=S)CCSN1 | 3.31 ± 0.03 | -0.26 ± 0.03 |  |

From COc1ccc(BCS)cc1

| product | barrier (eV) | reaction energy (eV) | kind |
|---|---|---|---|
| COC1=C[C@H]2SCB[C@@H]2C=C1 | 3.09 ± 0.03 | 1.12 ± 0.03 |  |
| C=O.c1ccc([BH-]2C[SH+]2)cc1 | 4.58 ± 0.04 | 0.61 ± 0.03 | loss of formaldehyde |

From C=C(C=O)NC(C)(F)C(F)=S

| product | barrier (eV) | reaction energy (eV) | kind |
|---|---|---|---|
| C/C(F)=C(\F)SCC(=N)C=O | 1.61 ± 0.03 | 0.50 ± 0.03 | [3,3] sigmatropic shift |
| C=C(C=O)NC(=C)C(F)=S.F | 2.14 ± 0.03 | 0.45 ± 0.03 | loss of hydrogen fluoride |
| C=C(C=O)/N=C(/C)C(F)=S.F | 2.25 ± 0.03 | 0.69 ± 0.03 | loss of hydrogen fluoride |

From CC1CC2=C1CP(C)O2

| product | barrier (eV) | reaction energy (eV) | kind |
|---|---|---|---|
| C=C1OP(C)C/C1=C\C | 1.41 ± 0.03 | -0.84 ± 0.03 | ring opening |
| C=C1[C-](/[O+]=P\C)CC1C | 1.74 ± 0.03 | 1.58 ± 0.09 | ring opening |
| C=PC[C@H]1C(=O)C[C@@H]1C | 2.65 ± 0.03 | 0.38 ± 0.03 |  |

From C=CC/N=C/CC

| product | barrier (eV) | reaction energy (eV) | kind |
|---|---|---|---|
| C=CC.CCC#N | 1.97 ± 0.02 | -0.14 ± 0.02 | loss of propene |
| C/C=C/N1CC1C | 2.36 ± 0.02 | 0.57 ± 0.02 |  |
| CCC1CCC=N1 | 2.87 ± 0.02 | -0.94 ± 0.02 |  |
| C=C[CH-]/[NH+]=C/CC | 2.96 ± 0.02 | 1.08 ± 0.02 | [1,2] hydrogen shift |
| C#C.C=NCCC | 3.11 ± 0.02 | 1.81 ± 0.02 | loss of acetylene |
| C/C=C/N=C/CC | 3.36 ± 0.02 | -0.29 ± 0.02 | [1,3] hydrogen shift |

From Clc1ccc(BCBr)cc1

| product | barrier (eV) | reaction energy (eV) | kind |
|---|---|---|---|
| CB(Br)c1ccc(Cl)cc1 | 1.69 ± 0.03 | -1.49 ± 0.03 |  |
| Cl[C@@]12[C@H]3[C@@H]1C(BCBr)=C[C@H]32 | 4.14 ± 0.03 | 3.14 ± 0.03 |  |